Lowest calculated barriers found (gas phase, no zero-point energy; reactants and products apart; closed-shell steps only)

reaction, barrier, reaction energy (kcal/mol)
CNC(C)(F)C(C)(C)C(=O)Cl>>C=C(NC)C(C)(C)C(=O)Cl.F  39.1 ± 0.8  14.5 ± 0.8
CNC(C)(F)C(C)(C)C(=O)Cl>>C=C(F)NC.CC(C)=C(O)Cl  57.4 ± 0.8  40.7 ± 0.8
N/N=C/c1cccs1>>N.N#Cc1cccs1  58.6 ± 0.6  -16.0 ± 0.6
N/N=C/c1cccs1>>[NH-]/[NH+]=C/c1cccs1  69.6 ± 0.6  22.5 ± 0.6
N/N=C/c1cccs1>>N=NCc1cccs1  70.2 ± 0.6  9.6 ± 0.6
N/N=C/c1cccs1>>N/N=C/C1=[SH]#CC=C1  90.4 ± 0.6  84.2 ± 0.6
N/N=C/c1cccs1>>NN=C=C1C=CCS1  103.5 ± 0.6  33.6 ± 0.6
C/C(N)=C(/S)Br.CNOC(N)=S>>CNOC(=N)S[C@](C)(N)[C@@H](S)Br  25.8 ± 0.8  -4.4 ± 0.8
C/C(N)=C(/S)Br.CNOC(N)=S>>CNOC(N)(S)N/C(C)=C(\S)Br  37.2 ± 0.8  7.6 ± 0.8
C/C(N)=C(/S)Br.CNOC(N)=S>>CNO[C@](N)(S)[C@](S)(Br)C(C)=N  44.8 ± 0.9  4.7 ± 0.8
C/C(N)=C(/S)Br.CNOC(N)=S>>C=C(N)[C@](S)(Br)S[C@H](N)ONC  52.9 ± 0.8  11.0 ± 0.8
O=C1[C@H]2CCO[C@@]12S>>OC1=CCCOC1=S  12.2 ± 0.6  -39.1 ± 0.6
O=C1[C@H]2CCO[C@@]12S>>SC1=CCCO1.[C-]#[O+]  32.3 ± 2.1  -24.6 ± 0.6
O=C1[C@H]2CCO[C@@]12S>>O=C1C(=S)C1CCO  42.7 ± 0.6  16.1 ± 0.6
COC(=S)/C(C)=C/CO>>C=CC(=C)C(=S)OC.O  66.4 ± 0.6  11.6 ± 0.6
COC(=S)/C(C)=C/CO>>COC(=S)[C@H](C)[C@H]1CO1  69.8 ± 0.6  11.6 ± 0.6
COC(=S)/C(C)=C/CO>>C=O.CC(=C=S)CCO  71.9 ± 2.1  29.5 ± 0.6
COC(=S)/C(C)=C/CO>>C=C/C(C)=C(\OC)SO  87.8 ± 0.6  21.8 ± 0.6
CCC/C(C)=C1/C/C1=N\C>>C=NC(C)=C=C(C)CCC  59.5 ± 0.8  -12.8 ± 0.7
N/N=C/C(F)(F)F>>N.N#CC(F)(F)F  59.3 ± 0.5  -7.0 ± 0.5
N/N=C/C(F)(F)F>>N=NCC(F)(F)F  66.7 ± 0.5  2.7 ± 0.5
N/N=C/C(F)(F)F>>[NH-]/[NH+]=C/C(F)(F)F  70.8 ± 0.5  20.0 ± 0.5
N/N=C/C(F)(F)F>>F.N=NC=C(F)F  76.2 ± 0.5  30.8 ± 0.5
N/N=C/C(F)(F)F>>F.NN=C=C(F)F  86.5 ± 0.5  50.5 ± 0.5
CO[C@H]1C(=S)NO[C@@H]1C>>CO[C@H]1C(S)=NO[C@@H]1C  36.2 ± 0.6  0.1 ± 0.6
CO[C@H]1C(=S)NO[C@@H]1C>>CO.Cc1cc(=S)[nH]o1  69.8 ± 0.7  0.3 ± 0.6
CO[C@H]1C(=S)NO[C@@H]1C>>COC1=C(S)NOC1C  71.1 ± 0.6  16.9 ± 0.6